Computed reactions and barriers (gas phase, electronic energies; reactants and products apart; from a machine-learned potential)

reactant: C=[C:1](C(OC)=[NH:2])[C:3](=S)[OH:4]
product: C=[C:1]=C(OC)[NH2:2].S=[C:3]=[O:4]
bonds: broken C1–C3, O4–H5; formed N2–H5
barrier: 34.9 ± 0.6 kcal/mol
reaction energy: 20.1 ± 0.6 kcal/mol

reactant: N=[C:2](C(C(O)=S)=[CH2:1])[O:3][CH3:4]
product: N=[C:2]=C(C(O)=S)[CH3:1].[O:3]=[CH2:4]
bonds: broken C2–O3, C4–H5; formed C1–H5
barrier: 59.5 ± 0.6 kcal/mol
reaction energy: 31.7 ± 0.6 kcal/mol

reactant: COC(=N)[C:2](C([OH:3])=[S:4])=[CH2:1]
product: COC(=N)[C:2]1([CH3:1])C(=[O:3])[S:4]1
bonds: broken O3–H5; formed C1–H5, C2–S4
barrier: 63.1 ± 0.7 kcal/mol
reaction energy: 3.8 ± 0.6 kcal/mol

reactant: N=C(O[CH3:3])[C:2](C(O)=S)=[CH2:1]
product: N=C1O[CH2:3][C:2]1(C(O)=S)[CH3:1]
bonds: broken C3–H4; formed C1–H4, C2–C3
barrier: 64.9 ± 2.1 kcal/mol
reaction energy: -0.5 ± 0.6 kcal/mol

reactant: C=[C:1]([C:2](=N)[O:3]C)[C:4](=S)[OH:5]
product: C=[C:1]=[C:2]=N.C[OH:3].S=[C:4]=[O:5]
bonds: broken C1–C4, C2–O3, O5–H6; formed O3–H6
barrier: 73.2 ± 0.6 kcal/mol
reaction energy: 44.8 ± 0.6 kcal/mol

reactant: C=[C:1](C(=N)OC)[C:2](=S)[OH:3]
product: C=[CH:1]C(=N)OC.S=[C:2]=[O:3]
bonds: broken C1–C2, O3–H4; formed C1–H4
barrier: 73.9 ± 0.7 kcal/mol
reaction energy: -8.8 ± 0.6 kcal/mol


reactant: C=C(C)[C@@]1(C)C2=C(C)[NH:1][C@@H:2]21
product: C=C(C)C1(C)C(C(C)=[NH:1])=[CH:2]1
bonds: broken N1–C2
barrier: 22.3 ± 0.7 kcal/mol
reaction energy: -38.4 ± 0.7 kcal/mol

reactant: C=C(C)[C@@:1]1(C)C2=[C:2](C)[NH:3][C@@H:4]21
product: C=C(C)/[C:1](C)=C1/[CH:2](C)[N:3]=[CH:4]1
bonds: broken C1–C4, N3–H5; formed C2–H5
barrier: 45.3 ± 0.7 kcal/mol
reaction energy: -57.7 ± 0.8 kcal/mol


reactant: C=C1C(C)(S)C(=O)N[O:2][O:1]1
product: C=C(C(C)(S)C(=O)[NH+]=[O:2])[O-:1]
bonds: broken O1–O2
barrier: 4.9 ± 0.7 kcal/mol
reaction energy: -9.5 ± 2.1 kcal/mol


reactant: O=[C:1]([OH:2])[S:3][C:4](=S)[F:5]
product: O=[C:1]=[O:2].S=[C:4]=[S:3].[FH:5]
bonds: broken C1–S3, O2–H6, C4–F5; formed F5–H6
barrier: 22.1 ± 0.5 kcal/mol
reaction energy: -29.0 ± 0.5 kcal/mol

reactant: OC(=[O:1])[S:2][C:3](F)=S
product: OC([O:1][C:3](F)=S)=[S:2]
bonds: broken S2–C3; formed O1–C3
barrier: 34.3 ± 0.5 kcal/mol
reaction energy: 12.8 ± 0.5 kcal/mol

reactant: O=[C:1]([OH:2])[S:3]C(F)=S
product: FC(=S)[SH:3].O=[C:1]=[O:2]
bonds: broken C1–S3, O2–H4; formed S3–H4
barrier: 37.8 ± 0.5 kcal/mol
reaction energy: -13.1 ± 0.5 kcal/mol

reactant: O=[C:1](O)[S:2][C:3](=S)[F:4]
product: O=[C:1](O)[F:4].S=[C:3]=[S:2]
bonds: broken C1–S2, C3–F4; formed C1–F4
barrier: 44.2 ± 0.5 kcal/mol
reaction energy: -18.4 ± 0.5 kcal/mol


reactant: C1=[C:2]([OH:1])[S:3]1.OC1=C2C[N:5]2[NH:4]1
product: C(=[C:2]=[O:1])[SH:3].OC1=[N:4][NH+:5]2C[C-]12
bonds: broken O1–H6, C2–S3, N4–H7; formed S3–H7, H6–N5
barrier: -8.2 ± 0.7 kcal/mol
reaction energy: -38.9 ± 0.7 kcal/mol

reactant: OC1=[CH:1][S:2]1.O[C:3]1=[C:5]2C[N:4]2N1
product: OC(/[CH:1]=[C:5]1\C[N:4]2N[C:3]21O)=[S:2]
bonds: broken C1–S2, N4–C5; formed C1–C5, C3–N4
barrier: 15.9 ± 0.8 kcal/mol
reaction energy: -116.2 ± 0.7 kcal/mol


reactant: CNC(=[S:1])[NH:2]C(=O)OC
product: CN/C([SH:1])=[N:2]\C(=O)OC
bonds: broken N2–H3; formed S1–H3
barrier: 36.6 ± 0.6 kcal/mol
reaction energy: 16.2 ± 0.6 kcal/mol

reactant: COC(=O)NC([NH:1]C)=[S:2]
product: COC(=O)N/C(=[N:1]\C)[SH:2]
bonds: broken N1–H3; formed S2–H3
barrier: 47.2 ± 0.6 kcal/mol
reaction energy: 21.5 ± 0.6 kcal/mol

reactant: CNC(=S)[NH:1]C(OC)=[O:2]
product: CNC(=S)/[N:1]=C(\OC)[OH:2]
bonds: broken N1–H3; formed O2–H3
barrier: 55.6 ± 0.6 kcal/mol
reaction energy: 26.5 ± 0.6 kcal/mol

reactant: COC(=O)[NH:2]C(=S)[NH:1]C
product: CO/C([O-])=[N:2]\C(=S)[NH2+:1]C
bonds: broken N2–H3; formed N1–H3
barrier: 56.2 ± 0.6 kcal/mol
reaction energy: 35.6 ± 0.6 kcal/mol

reactant: COC(=O)[NH:2]C(=S)[NH:1]C
product: CO/C([O-])=[N:2]/C(=S)[NH2+:1]C
bonds: broken N2–H3; formed N1–H3
barrier: 56.4 ± 0.6 kcal/mol
reaction energy: 32.6 ± 0.6 kcal/mol

reactant: CNC(=S)[NH:1][C:2](=O)[O:3]C
product: CNC(=S)[N:1]=[C:2]=O.C[OH:3]
bonds: broken N1–H4, C2–O3; formed O3–H4
barrier: 63.6 ± 0.6 kcal/mol
reaction energy: 32.2 ± 0.6 kcal/mol